Computed activation energies (gas phase, electronic energies; relative to separate molecules; closed-shell steps only)

C=C(O)C(Cl)(N(C)O)P(C)N
1. CN([O-])C(=P(C)=[NH2+])C(C)(O)Cl; activation energy 40.3 ± 0.8 kcal/mol
2. C/C(O)=C(\Cl)N(C)O.CP=N; activation energy 43.0 ± 0.8 kcal/mol
3. C/C(O)=C(\Cl)N(C)O.C=PN; activation energy 46.4 ± 0.8 kcal/mol
4. C/C(O)=C(\Cl)P(C)N.C=NO; activation energy 46.6 ± 0.9 kcal/mol
5. CC(=O)C(Cl)(N(C)O)P(C)N; activation energy 57.6 ± 0.8 kcal/mol
6. C=NC(Cl)(C(=C)O)P(C)N.O; activation energy 63.1 ± 0.8 kcal/mol


C#C/C=C/F.C/C(Cl)=C/OS
1. C=C=CC(F)SO/C=C(/C)Cl; activation energy 30.0 ± 2.1 kcal/mol
2. C[C@@]1(Cl)C=C=C[C@@H](F)[C@@H]1OS; activation energy 32.2 ± 0.8 kcal/mol
3. C[C@]1(Cl)[C@@H](OS)C=C=C[C@@H]1F; activation energy 32.4 ± 0.8 kcal/mol
4. C[C@@]1(Cl)[C@H](F)C=C=C[C@@H]1OS; activation energy 32.8 ± 0.8 kcal/mol
5. C=C(Cl)C(OS)C(=C)/C=C/F; activation energy 35.2 ± 0.8 kcal/mol
6. C#C[C@@H](CF)[C@H](OS)C(=C)Cl; activation energy 37.1 ± 0.8 kcal/mol


C[C@@H]1C(=O)C(N=O)=C=N[C@@H]1C
1. C[C@@H]1C(=O)/C(=N/O)C2=N[C@@]21C; activation energy 59.1 ± 0.8 kcal/mol
2. C=CN=C=C(N=O)/C(O)=C/C; activation energy 68.2 ± 0.8 kcal/mol


C[C@@]12C[C@@H]1[C@@H]2COC#N
1. C=C1[C@H]2C[C@@]12C.N=C=O; activation energy 44.3 ± 0.7 kcal/mol